Easiest reactions found, calculated (gas phase, electronic energies; products apart)

O=C1OC2=CCC12

| product | reaction energy (kcal/mol) | barrier (kcal/mol) | kind |
|---|---|---|---|
| O=C=CCC=C=O | -42.0 ± 0.3 | 12.5 ± 0.3 |  |
| C=CC1=CC(=O)O1 | -39.7 ± 0.3 | 20.3 ± 0.3 | ring opening |

* * *

CC(C=O)(CO)C(O)=S

| product | reaction energy (kcal/mol) | barrier (kcal/mol) | kind |
|---|---|---|---|
| C/C(=C\O)CO.O=C=S | -3.0 ± 0.6 | 25.8 ± 0.6 |  |
| C/C(=C/O)CO.O=C=S | -4.9 ± 0.6 | 26.2 ± 0.6 |  |
| CC(C=O)(CO)C(=O)S | -3.1 ± 0.6 | 29.3 ± 0.6 | [1,3] hydrogen shift |
| C/C(=C\O)C(O)=S.C=O | 19.5 ± 0.6 | 32.8 ± 0.6 | loss of formaldehyde |
| C/C(C=O)=C(\O)S.C=O | 25.6 ± 0.6 | 35.4 ± 0.6 | loss of formaldehyde |
| C[C@@]1(C(O)=S)CO[C@@H]1O | 7.8 ± 0.6 | 50.0 ± 0.6 |  |
| CC1(C=O)COC1=S.O | 18.7 ± 0.6 | 63.6 ± 0.6 | loss of water |
| CC(O)(C=O)CC(O)=S | -5.7 ± 0.6 | 99.3 ± 0.6 |  |

* * *

COC1=C(CP)C1

| product | reaction energy (kcal/mol) | barrier (kcal/mol) | kind |
|---|---|---|---|
| C=C1CC1(P)OC | -10.6 ± 0.5 | 48.6 ± 0.5 | [1,3] shift of a group |
| CO/C(C)=C1\CP1 | -32.6 ± 0.5 | 54.6 ± 2.1 |  |
| C=C(CP)C(C)=O | -59.6 ± 0.5 | 68.0 ± 0.5 |  |